Easiest reactions found, calculated (gas phase, electronic energies; ±3 kJ/mol)

# C#C/N=C\C=C\P(C)C
* CP(C)C1C=C=NC=C1, activation energy 136 kJ/mol, energy change 14 kJ/mol